Computed activation energies (electronic energies, gas phase)

reaction, barrier (kcal/mol)
CC(CO)C(=O)[O-] -> CC(C[O-])C(=O)O | 41.2 ± 0.3
CC(CO)C(=O)[O-] -> CC1COC1=O.[OH-] | 55.2 ± 0.3
CC(CO)C(=O)[O-] -> C/C(CO)=C(/[O-])O | 58.5 ± 0.3
CC(CO)C(=O)[O-] -> C/C(CO)=C(\[O-])O | 61.0 ± 0.3
CC(CO)C(=O)[O-] -> C=O.CCC(=O)[O-] | 78.2 ± 0.3
O=C([O-])CCB(O)O -> O=C1CC[B-](O)(O)O1 | 11.7 ± 0.6
O=C([O-])CCB(O)O -> O=C(O)CC=[B-](O)O | 35.4 ± 0.6
O=C([O-])CCB(O)O -> [O-]/C(O)=C\CB(O)O | 58.5 ± 0.6
CSCCC(=O)[O-] -> C[S-].O=C1CCO1 | 37.9 ± 0.5
CSCCC(=O)[O-] -> C=C.CSC(=O)[O-] | 46.5 ± 0.5
CSCCC(=O)[O-] -> CSC/C=C(\[O-])O | 53.9 ± 0.5
CSCCC(=O)[O-] -> C=CC(=O)O.C[S-] | 54.1 ± 0.5
CSCCC(=O)[O-] -> COC(=O)CC[S-] | 71.9 ± 0.5
C#CCC(CF)C(=O)[O-] -> O=C1OC=[C-]CC1CF | 26.1 ± 0.6
C#CCC(CF)C(=O)[O-] -> [C-]#CCC(CF)C(=O)O | 33.9 ± 0.6
C#CCC(CF)C(=O)[O-] -> C#CC/C(CF)=C(\[O-])O | 50.3 ± 0.6
C#CCC(CF)C(=O)[O-] -> C#CC/C(CF)=C(/[O-])O | 54.5 ± 0.7
C#CCC(CF)C(=O)[O-] -> C=C=C.O=C([O-])/C=C/F | 59.0 ± 0.7
C#CCC(CF)C(=O)[O-] -> O=C1OCC1CF.[C-]#C | 62.7 ± 0.6